Computed reactions and barriers (electronic energies, gas phase; reactants and products apart; closed-shell steps only; from a machine-learned potential)

C[C@@H:1]1C(=S)[C@H](Br)C(N)=C[O:2]1 → C/[CH:1]=C(/[S-])C(Br)C(=[NH2+])C=[O:2] (ring opening): broken C1-O2; activation energy 40.9 ± 2.1 kcal/mol, energy change 34.5 ± 2.1 kcal/mol

C[C@H]1OC=[C:1]([NH2:2])[C@@H:3](Br)C1=S → CC(OC=[C:1]=[NH:2])C(=S)[CH2:3]Br (rearrangement): broken C1-C3, N2-H4; formed C3-H4; activation energy 118.2 ± 0.7 kcal/mol, energy change 36.7 ± 0.7 kcal/mol

F/C(Cl)=N/[C:1]1=C[CH2:2]1 → F/C(Cl)=N/[C:1]C=[CH2:2] (ring opening): broken C1-C2; activation energy 26.6 ± 0.5 kcal/mol, energy change 6.8 ± 0.5 kcal/mol

F/[C:1](Cl)=N/C1=C[CH2:2]1 → F[CH:1](Cl)N=C1C=[CH:2]1 ([1,5] hydrogen shift): broken C2-H3; formed C1-H3; activation energy 63.5 ± 0.6 kcal/mol, energy change -2.0 ± 0.5 kcal/mol

S=C[C@@:1]12[CH2:2][C@@H:3]1[S:4]2 → S=C[C:1](=[CH2:2])[CH:3]=[S:4] (rearrangement): broken C1-S4, C2-C3; activation energy 26.1 ± 2.0 kcal/mol, energy change -21.8 ± 0.4 kcal/mol

S=C[C@@:1]12[CH2:2][C@@H:3]1[S:4]2 → S=C[C:1]([CH:3]=[CH2:2])=[S:4] (rearrangement): broken C1-C2, C3-S4; activation energy 28.7 ± 2.0 kcal/mol, energy change -19.9 ± 0.4 kcal/mol

S=C[C@:1]12[C@H]([CH2:2]1)[S:3]2 → S=C[C:1]1=[CH:2]C1[SH:3] (rearrangement): broken C1-S3, C2-H4; formed S3-H4; activation energy 61.7 ± 2.0 kcal/mol, energy change 11.5 ± 0.4 kcal/mol

C(=[S:1])[C@@:2]12[CH2:3][C@@H:4]1[S:5]2 → C([SH:1])=[C:2]=[CH:3][CH:4]=[S:5] (rearrangement): broken C2-C4, C2-S5, C3-H6; formed S1-H6; activation energy 68.5 ± 0.5 kcal/mol, energy change -8.4 ± 0.4 kcal/mol

CC(=C(C=[O:2])CCl)[CH3:1] → CC(/C(=C\[OH:2])CCl)=[CH2:1] ([1,5] hydrogen shift): broken C1-H3; formed O2-H3; activation energy 31.8 ± 0.6 kcal/mol, energy change 8.3 ± 0.6 kcal/mol

C[C:1](C)=C(C=[O:2])CCl → C[C:1]1(C)C(CCl)=C[O:2]1 (ring closure (ring of 4)): formed C1-O2; activation energy 48.6 ± 0.6 kcal/mol, energy change 21.0 ± 0.6 kcal/mol

CC([CH3:1])=[C:2](CCl)[CH:3]=O → CC(=[CH2:1])[CH:2](CCl)[CH:3]=O (rearrangement): broken C1-H4, C3-H5; formed C2-H5, C3-H4; activation energy 79.0 ± 2.1 kcal/mol, energy change 5.0 ± 0.6 kcal/mol

CC1([CH:3]=[S:4])CO1.OC(Br)C(=[CH2:1])[SH:2] → C[C@]1([C@H:3]([CH2:1]C([C@H](O)Br)=[S:2])[SH:4])CO1 (addition): broken S2-H5; formed C1-C3, H5-S4; activation energy 14.8 ± 0.8 kcal/mol, energy change -27.4 ± 0.8 kcal/mol

CC1([CH:3]=[S:4])CO1.OC(Br)C(=[CH2:1])[SH:2] → C[C@]1([C@@H:3]([CH2:1]C([C@H](O)Br)=[S:2])[SH:4])CO1 (addition): broken S2-H5; formed C1-C3, H5-S4; activation energy 17.9 ± 0.8 kcal/mol, energy change -27.0 ± 0.8 kcal/mol

CC1([CH:3]=[S:4])CO1.O[CH:2](Br)C(S)=[CH2:1] → C[C@]1([C@@H:3]([CH2:1]/C(S)=[C:2](\O)Br)[SH:4])CO1 (addition): broken C2-H5; formed C1-C3, H5-S4; activation energy 23.5 ± 0.8 kcal/mol, energy change -23.4 ± 0.8 kcal/mol

CC1([CH:3]=[S:4])CO1.O[CH:2](Br)C(S)=[CH2:1] → CC1([CH2:3][S:4][CH2:1]/C(S)=[C:2](/O)Br)CO1 (addition): broken C2-H5; formed C1-S4, H5-C3; activation energy 25.5 ± 0.8 kcal/mol, energy change -20.5 ± 0.8 kcal/mol

CC1([CH:3]=S)CO1.OC(Br)[C:2](S)=[CH2:1] → C[C@]1([C:3](=S)[C@@:2](S)([C@@H](O)Br)[CH3:1])CO1 (addition): broken C3-H4; formed C1-H4, C2-C3; activation energy 49.6 ± 2.2 kcal/mol, energy change -26.1 ± 0.8 kcal/mol

C=NC1C[C:1]1=[NH:2].NCP[C:4]#C[CH3:3] → C=N[C@H]1C[C@:1]1([NH2:2])[C:4](=C=[CH2:3])PCN (addition): broken C3-H5; formed C1-C4, N2-H5; activation energy 29.5 ± 0.8 kcal/mol, energy change -30.6 ± 0.8 kcal/mol

CN1O[CH:4]1/[N:3]=[N:2]\[S:1]C → CN1O[CH:4]1[S:1]C.[N:2]#[N:3] (loss of nitrogen): broken S1-N2, N3-C4; formed S1-C4; activation energy 38.8 ± 2.1 kcal/mol, energy change -53.4 ± 0.6 kcal/mol

CS/[N:1]=N\[CH:2]1O[N:3]1[CH3:4] → CS[NH:1]/N=[CH:2]\O[N:3]=[CH2:4] (rearrangement): broken C2-N3, C4-H5; formed N1-H5; activation energy 45.5 ± 0.6 kcal/mol, energy change -11.8 ± 0.6 kcal/mol

CS/N=N\C1[O:1][N:2]1[CH3:3] → CS/N=N\C([OH:1])[N:2]=[CH2:3] (rearrangement): broken O1-N2, C3-H4; formed O1-H4; activation energy 48.7 ± 0.6 kcal/mol, energy change -40.5 ± 0.6 kcal/mol

C[C@@:1]12CO[C@@H](C[CH2:2][S:3]1)C2=[O:4] → C[C:1]1=C([OH:4])C(C[CH:2]=[S:3])OC1 (rearrangement): broken C1-S3, C2-H5; formed O4-H5; activation energy 59.7 ± 0.7 kcal/mol, energy change 25.7 ± 0.7 kcal/mol

C[C@]12C[O:1][C@H:2](C1=O)[CH2:3]CS2 → CC1(C[OH:1])SC[CH:3]=[CH:2]C1=O (rearrangement): broken O1-C2, C3-H4; formed O1-H4; activation energy 68.9 ± 0.7 kcal/mol, energy change 3.0 ± 0.7 kcal/mol

C[C@:1]12SCC[C@H](O[CH2:2]1)[C:3]2=O → C[C:1]1=[CH:2]OC([CH:3]=O)CCS1 (rearrangement): broken C1-C3, C2-H4; formed C3-H4; activation energy 72.9 ± 0.7 kcal/mol, energy change 19.4 ± 0.7 kcal/mol

O=[C:4]1[C@@H]2CC[S:3][C@@:2]1([CH3:1])CO2 → O=[C:4]1C(OC[CH:2]=[CH2:1])CC[S:3]1 (rearrangement): broken C1-H5, C2-S3, C2-C4; formed C2-H5, S3-C4; activation energy 94.7 ± 0.7 kcal/mol, energy change 11.9 ± 0.7 kcal/mol